Lowest calculated barriers found (gas phase, no zero-point energy; relative to separate molecules; products apart, ions in contact; closed-shell steps only)

Reactions of CCC1=C2CC(C[SiH2]2)N=C1C

| product | barrier (eV) | reaction energy (eV) |
|---|---|---|
| CCC1=C(C)N=CCC12C[SiH2]2 | 1.56 ± 0.03 | +0.24 ± 0.03 |
| C=C1NC2C[SiH2]C(=C1CC)C2 | 2.82 ± 0.03 | +0.10 ± 0.03 |
| CCC1=C(C)NC2C[SiH]=C1C2 | 3.01 ± 0.04 | +1.47 ± 0.09 |

Reactions of CP1C(=C=O)C1Br

| product | barrier (eV) | reaction energy (eV) |
|---|---|---|
| CP1C(=O)/C1=C\Br | 1.18 ± 0.02 | +0.60 ± 0.02 |
| CP1=CC=1C(=O)Br | 1.64 ± 0.02 | +0.14 ± 0.02 |
| CC1C(=C=O)P1Br | 2.55 ± 0.04 | -0.87 ± 0.02 |
| C=PC(Br)C=C=O | 2.55 ± 0.02 | +0.11 ± 0.02 |
| C=PC(Br)C#CO | 2.55 ± 0.02 | +1.45 ± 0.02 |

Reactions of CCN=[N+]=NC(C)(C)C

| product | barrier (eV) | reaction energy (eV) |
|---|---|---|
| CC(C)(C)[N+]#N.CC=N | 2.74 ± 0.09 | -1.38 ± 0.03 |
| C/C=N/[NH+]=N/C(C)(C)C | 3.22 ± 0.03 | -0.28 ± 0.03 |

Reactions of C=C(F)C(C)F.CN1CC(O)=N1

| product | barrier (eV) | reaction energy (eV) |
|---|---|---|
| C[C@H](F)[C@@](C)(F)N1C(=O)CN1C | 1.24 ± 0.04 | -1.76 ± 0.04 |
| C[C@H](F)[C@@H](F)CN1C(=O)CN1C | 1.40 ± 0.04 | -1.53 ± 0.04 |
| C[C@H](F)[C@](C)(F)OC1=NN(C)C1 | 1.99 ± 0.04 | -0.97 ± 0.04 |

Reactions of C=C(CC)COC(=C)C#N

| product | barrier (eV) | reaction energy (eV) |
|---|---|---|
| C=C(CC)CCC(=O)C#N | 1.42 ± 0.03 | -0.68 ± 0.03 |

Reactions of C#CN=N.NCC1(F)C=C1

| product | barrier (eV) | reaction energy (eV) |
|---|---|---|
| NC[C@@]1(F)[C@H]2C=C=NN[C@H]21 | 0.58 ± 0.03 | -2.12 ± 0.03 |
| N#C/C=C\C(F)(C=N)CN | 0.87 ± 0.03 | -5.25 ± 0.03 |
| [NH-][N+]#C[C@H](F)[C@@H]1C=C1CN | 1.69 ± 0.03 | -1.37 ± 0.03 |

Reactions of C[C@H]1CN[C@@]1(N)/C=N/O

| product | barrier (eV) | reaction energy (eV) |
|---|---|---|
| C[C@H]1C[NH2+][C@@]1(N)/[C-]=N/O | 2.61 ± 0.03 | +2.26 ± 0.03 |
| CC1CN/C1=C/N=O.N | 3.20 ± 0.03 | +1.02 ± 0.03 |

Reactions of CN[C@]1(C)O[C@@H]1C=C=S

| product | barrier (eV) | reaction energy (eV) |
|---|---|---|
| C/N=C(\C)C(O)C=C=S | 1.07 ± 0.03 | -0.63 ± 0.03 |
| C=C(NC)C(O)C=C=S | 1.43 ± 0.03 | -0.41 ± 0.03 |
| CNC(C)(O)C=C=C=S | 2.03 ± 0.09 | -0.05 ± 0.03 |

Reactions of C[C@H]1C[C@](C)(N)[C@@H]1C

| product | barrier (eV) | reaction energy (eV) |
|---|---|---|
| C=C(N)CC(C)CC | 2.68 ± 0.09 | -0.19 ± 0.02 |
| C=CC(C)C(C)(C)N | 3.09 ± 0.09 | 0.00 ± 0.02 |
| C=C1C[C@H](C)[C@H]1C.N | 3.27 ± 0.02 | +0.82 ± 0.02 |
| CC1=C[C@H](C)[C@H]1C.N | 3.29 ± 0.02 | +0.83 ± 0.02 |
| C=CC(C)(N)CCC | 4.28 ± 0.02 | +0.03 ± 0.02 |

Reactions of C=C=C(C)PC=S

| product | barrier (eV) | reaction energy (eV) |
|---|---|---|
| C=C=C(C)/P=C/S | 1.52 ± 0.02 | -0.15 ± 0.02 |
| C=C1PC(S)C1=C | 1.73 ± 0.02 | -0.50 ± 0.02 |

Reactions of C/C(=C/C(=O)Cl)N(C)O

| product | barrier (eV) | reaction energy (eV) |
|---|---|---|
| Cc1cc(=O)on1C.Cl | 0.64 ± 0.03 | -0.30 ± 0.03 |
| C/C(C=C=O)=[N+](\C)O.[Cl-] | 1.70 ± 0.03 | +1.39 ± 0.03 |
| CC(=C=C(O)Cl)N(C)O | 3.46 ± 0.03 | +1.74 ± 0.03 |

Reactions of C[C@]1([C@@H](O)CON)CNO1

| product | barrier (eV) | reaction energy (eV) |
|---|---|---|
| C=N.CC(=O)C(O)CON | 1.84 ± 0.09 | -1.33 ± 0.03 |
| C=C(CNO)C(O)CON | 2.69 ± 0.03 | -0.10 ± 0.03 |
| CC1(/C=C/ON)CNO1.O | 3.42 ± 0.03 | +0.56 ± 0.03 |